Calculated reaction energies (gas phase, electronic energies; relative to separate molecules; products apart, ions in contact; closed-shell steps only)

reaction, reaction energy (kcal/mol)
COP(=O)(OC)OCC1CCC1 -> C=C1CCC1.COP(=O)(O)OC | +14.9 ± 0.8
COP(=O)(OC)OCC1CCC1 -> COP1(O)(OC)OC1C1CCC1 | +47.3 ± 0.8
COP(=O)(OC)OCC1CCC1 -> C=C.C=CCOP(=O)(OC)OC | +23.5 ± 0.8
COP(=O)(OC)OCC1CCC1 -> C=CC(C)COP(=O)(OC)OC | -4.8 ± 0.8
CCB(O)CC -> C=C.CCBO | +34.0 ± 0.4
CCB(O)CC -> CC.CCB=O | +7.5 ± 0.4
CCB(O)CC -> CC[B-]1([OH2+])CC1 | +62.7 ± 0.4
CCB(O)CC -> C/C=B/O.CC | +53.9 ± 0.4
CCB(O)CC -> CCB1OC1C.[H][H] | +59.2 ± 0.4
CCNSC(C)OC -> CCN.COC(C)=S | -4.2 ± 0.6
CCNSC(C)OC -> C/C=[O+]/C.CCN[S-] | +53.7 ± 2.1
CCNSC(C)OC -> C=COC.CCNS | +23.4 ± 0.6
CCNSC(C)OC -> CO.C[C]SNCC | +55.1 ± 0.6
CCNSC(C)OC -> CCNC(C)SOC | +4.2 ± 0.6
CCNSC(C)OC -> C.C=NSC(C)OC | +15.1 ± 0.6
C[C@H](N)[C@H](Cl)C(=O)F -> C[C@@H]1NC(=O)[C@H]1Cl.F | +14.7 ± 0.6
C[C@H](N)[C@H](Cl)C(=O)F -> CC=N.O/C(F)=C/Cl | +45.3 ± 0.6
C[C@H](N)[C@H](Cl)C(=O)F -> C=CN.O/C(F)=C/Cl | +48.3 ± 0.6
C[C@H](N)[C@H](Cl)C(=O)F -> C[C@@H]1N[C@@](O)(F)[C@H]1Cl | +17.2 ± 0.6
C[C@H](N)[C@H](Cl)C(=O)F -> C[C@@H](C(=O)F)[C@H](N)Cl | -7.0 ± 0.6
C[C@H](N)[C@H](Cl)C(=O)F -> C/C(N)=C/C(=O)F.Cl | -3.1 ± 0.6
C[C@H](N)[C@H](Cl)C(=O)F -> CC(N)C(Cl)=C=O.F | +34.9 ± 0.6
C=CC(P)CC.N/C(S)=N\O -> CCC(P)CCN(O)C(N)=S | -26.3 ± 0.8
C=CC(P)CC.N/C(S)=N\O -> CCC(P)CCN(O)C(=N)S | -10.8 ± 0.8
C=CC(P)CC.N/C(S)=N\O -> CCC(P)CCS/C(N)=N/O | -23.2 ± 0.8
C=CC(P)CC.N/C(S)=N\O -> CC[C@H](P)[C@H](C)O/N=C(\N)S | -19.7 ± 0.8
C=CC(P)CC.N/C(S)=N\O -> CCC(P)CCO/N=C(\N)S | -15.2 ± 0.8
C/C(O)=C(\C)C1=NCC1C -> CC(=O)/C(C)=C1\NCC1C | -4.2 ± 0.7
C/C(O)=C(\C)C1=NCC1C -> C=NC(=C/C)/C(C)=C(/C)O | +7.5 ± 0.7
C/C(O)=C(\C)C1=NCC1C -> CCCN=C=C(C)C(C)=O | +0.4 ± 0.7
C/C(O)=C(\C)C1=NCC1C -> CC(=O)[C@H](C)C1=NC[C@H]1C | +1.0 ± 0.7
C/C(O)=C(\C)C1=NCC1C -> C.CC(=C=O)C1=NCC1C | +22.9 ± 0.7
OC1=C(O)CPCC1 -> C=C(O)C(=C)O.C=P | +47.3 ± 0.6
OC1=C(O)CPCC1 -> O=C1CCPCC1O | -9.3 ± 0.6
OC1=C(O)CPCC1 -> O=C1CPCCC1O | -10.8 ± 0.6
OC1=C(O)CPCC1 -> C=PCC(O)C(=C)O | +25.3 ± 0.6
OC1=C(O)CPCC1 -> C=PC/C(O)=C(\C)O | +19.6 ± 0.6
O=[S+]O/C=C\[O-].S/C=C1/CN1 -> S[C@H]1OSO/C=C\O[C@]12CN2 | -32.2 ± 2.1
O=[S+]O/C=C\[O-].S/C=C1/CN1 -> O=CCO[S+]=O.[S-]/C=C1/CN1 | -8.9 ± 2.1